Calculated start, saddle point and product (gas phase, electronic energies; ±0.7 kcal/mol)

C=C(CON)N(S)OC → CO/[N+]([S-])=C(/C)CON ([1,4] hydrogen shift)

19
reactant, positions in Å
C 2.077 0.299 0.861
C 0.872 0.638 0.395
C 0.616 0.779 -1.078
O 0.137 -0.466 -1.575
N -0.139 -0.287 -2.972
N -0.218 1.007 1.219
S -0.096 0.934 2.891
O -1.464 0.590 0.685
C -1.685 -0.804 0.879
H 2.883 0.152 0.160
H 2.290 0.209 1.915
H 1.548 1.033 -1.584
H -0.121 1.559 -1.264
H 0.313 -1.084 -3.407
H -1.138 -0.452 -3.051
H 0.236 -0.366 3.073
H -0.868 -1.392 0.462
H -2.603 -1.021 0.340
H -1.825 -1.027 1.937

19
transition state, 26.4 kcal/mol above the reactant
C 2.097 0.458 1.072
C 0.870 0.686 0.433
C 0.683 0.593 -1.051
O 0.128 -0.681 -1.357
N -0.061 -0.730 -2.778
N -0.205 0.826 1.217
S -0.002 0.481 2.858
O -1.465 0.804 0.627
C -2.088 -0.478 0.780
H 2.905 0.142 0.423
H 2.404 1.108 1.882
H 1.646 0.703 -1.545
H 0.014 1.383 -1.392
H 0.392 -1.595 -3.051
H -1.058 -0.888 -2.888
H 1.324 -0.193 2.244
H -1.476 -1.251 0.321
H -3.035 -0.378 0.259
H -2.258 -0.692 1.833

19
product, -8.9 kcal/mol relative to the reactant
C 2.182 0.388 1.098
C 0.839 0.512 0.481
C 0.638 0.541 -1.002
O 0.196 -0.758 -1.383
N 0.046 -0.755 -2.811
N -0.194 0.568 1.281
S -0.194 0.518 2.952
O -1.419 0.757 0.611
C -2.308 -0.329 0.881
H 2.947 0.312 0.331
H 2.379 1.249 1.741
H 1.587 0.764 -1.490
H -0.099 1.287 -1.291
H 0.543 -1.590 -3.103
H -0.939 -0.951 -2.955
H 2.214 -0.487 1.750
H -1.901 -1.252 0.470
H -3.225 -0.053 0.372
H -2.477 -0.420 1.952

Changing bonds at start, saddle and product (Å; atoms numbered as listed): S7–H16 1.35, 1.61, 2.87; C1–H16 2.95, 1.55, 1.09


O.O=C(CC(F)F)OP(=O)([O-])O → O.O=P(O)(O)O/C([O-])=C/C(F)F

18
reactant, positions in Å
C -0.658 0.925 1.125
C -0.335 0.297 -0.215
O 0.134 0.927 -1.132
O -0.586 -1.000 -0.193
P 0.060 -2.068 -1.351
O -0.662 -1.883 -2.617
O 1.521 -2.001 -1.172
O -0.479 -3.407 -0.631
C -0.819 2.411 1.021
F -2.022 2.724 0.463
F -0.822 2.972 2.270
H 0.195 0.705 1.768
H -1.550 0.482 1.562
H 2.319 -0.835 -0.085
H -1.293 -3.648 -1.078
H -0.043 2.889 0.430
O 2.624 -0.046 0.407
H 2.432 0.653 -0.222

18
transition state, 29.4 kcal/mol above the reactant
C -0.559 0.976 0.824
C -0.670 0.486 -0.529
O -0.450 1.069 -1.562
O -0.944 -0.890 -0.526
P -0.023 -1.942 -1.319
O -0.306 -2.112 -2.743
O 1.414 -1.624 -0.907
O -0.439 -3.268 -0.515
C -0.574 2.442 0.949
F -1.848 2.965 1.105
F 0.097 2.860 2.078
H 0.721 0.430 1.035
H -1.175 0.454 1.547
H 1.593 -1.023 -0.008
H -0.916 -3.829 -1.131
H -0.133 2.945 0.092
O 1.753 -0.229 1.068
H 2.472 0.382 0.895

18
product, 21.7 kcal/mol relative to the reactant
C -0.877 1.037 0.771
C -0.573 0.492 -0.471
O -0.071 0.974 -1.473
O -0.864 -0.932 -0.472
P -0.029 -1.958 -1.326
O -0.298 -2.106 -2.752
O 1.473 -1.714 -0.971
O -0.414 -3.308 -0.549
C -0.769 2.477 0.927
F -1.956 3.079 1.322
F 0.115 2.858 1.943
H 0.984 0.304 1.218
H -1.405 0.455 1.509
H 1.634 -1.166 -0.168
H -0.806 -3.899 -1.195
H -0.433 2.970 0.019
O 1.881 -0.099 1.165
H 2.422 0.628 0.853

Bond lengths, start to saddle to product (Å; atoms in order): C1–H12 1.09, 1.41, 2.05; H14–O17 0.98, 1.35, 1.73; O7–H14 1.78, 1.10, 0.98; H12–O17 2.88, 1.23, 0.98